Lowest calculated barriers found (gas phase, no zero-point energy; ±0.6 kcal/mol)

**C[C@H]1O[C@]2(F)C[C@H]1[SiH2]2**

| product | reaction energy (kcal/mol) | barrier (kcal/mol) |
|---|---|---|
| C[C@H]1O[SiH2][C@]2(F)C[C@H]12 | 0.2 | 45.8 |
| C/C=C/C[SiH2]C(=O)F | -27.1 | 59.2 |